Calculated reaction energies (electronic energies, gas phase; products apart; closed-shell steps only; ±0.6 kcal/mol)

reactant: F[C@H]1C[C@@H]2C=C[C@H](C1)S2
product: F[C@H]1CC=C[C@H]2S[C@H]2C1
reaction energy: 8.8 kcal/mol

reactant: F[C@H]1C[C@@H]2C=C[C@H](C1)S2
product: C1=C[C@H]2C=C[C@@H](C1)S2.F
reaction energy: 15.2 kcal/mol

reactant: F[C@H]1C[C@@H]2C=C[C@H](C1)S2
product: C=C(F)CC1CC=CS1
reaction energy: 9.4 kcal/mol

reactant: F[C@H]1C[C@@H]2C=C[C@H](C1)S2
product: F[C@H]1C[C@@H]2C=CC[C@H]1S2
reaction energy: -4.2 kcal/mol